Isomers, calculated energies in kcal/mol (electronic energies, gas phase; best shapes found; machine-learned potential, ±0.6 kcal/mol)

C=C/C=C\C(F)CC < CCC/C=C\C=C/F < CC/C=C/C=C\CF
0, 1, 2

C=C[C@H]1C[C@@H](O)[C]N1C < C[C@H]1[C@@H]2C[C@]2(O)[C]N1C < C=CC(C)[N+](C)=C=C[O-] < C=CC(C)N(C)C#CO
0, 3, 10, 20